Calculated reactions, lowest barriers found (electronic energies, gas phase; reactants and products apart; closed-shell steps only)

C=N[C@@]1(S)C[C@@H]1CC

| product | barrier (kJ/mol) | reaction energy (kJ/mol) | kind |
|---|---|---|---|
| CC/C=C/C(S)=N\C | 203 ± 9 | -62 ± 2 |  |
| C=C(CC)/C(S)=N\C | 207 ± 9 | -56 ± 2 |  |
| C=NC(=S)C(C)CC | 237 ± 2 | -76 ± 2 |  |

CC1[BH2-][NH+]1C.O/C=C\C1CC1

| product | barrier (kJ/mol) | reaction energy (kJ/mol) | kind |
|---|---|---|---|
| CC1[BH-](C(O)CC2CC2)[NH+]1C | 340 ± 3 | -117 ± 3 | addition |

C=CNC(O)(O)C(C)N

| product | barrier (kJ/mol) | reaction energy (kJ/mol) | kind |
|---|---|---|---|
| CC(N)C(=O)O.CC=N | 143 ± 3 | -1 ± 3 |  |
| C=CNC(=O)C(C)N.O | 158 ± 3 | -7 ± 3 | loss of water |
| C=CN.CC(N)C(=O)O | 171 ± 3 | +12 ± 3 |  |
| C=C/N=C(/O)C(C)N.O | 258 ± 3 | +61 ± 3 | loss of water |
| C=CN/C(O)=C(/C)N.O | 260 ± 3 | +97 ± 3 | loss of water |
| C/C=N/C(O)(O)C(C)N | 275 ± 3 | -13 ± 3 | [1,3] hydrogen shift |
| C=CNC(O)(O)C([CH2-])[NH3+] | 310 ± 3 | +287 ± 3 | [1,3] hydrogen shift |
| C[C@@H](N)[C@]1(O)NCCO1 | 369 ± 3 | -16 ± 3 |  |

C1=CO[SiH2]C1.CN(C)CO

| product | barrier (kJ/mol) | reaction energy (kJ/mol) | kind |
|---|---|---|---|
| CN(C)C.O[SiH]1CC=CO1 | 102 ± 3 | -182 ± 3 |  |
| CN(C)COC1CC[SiH2]O1 | 199 ± 3 | -93 ± 3 | addition |